Calculated reactions, lowest barriers found (gas phase, electronic energies; relative to separate molecules; products apart, ions in contact; machine-learned potential)

**C=C/C=C/N(C)C.C=[O+][O-]**

| product | barrier (kcal/mol) | reaction energy (kcal/mol) | kind |
|---|---|---|---|
| C=C[C@@H]1COO[C@H]1N(C)C | -3.2 ± 0.7 | -59.9 ± 0.7 | [3+2] cycloaddition |
| CN(C)/C=C/C1CCOO1 | -2.7 ± 0.7 | -63.0 ± 0.7 | [3+2] cycloaddition |
| C=C/C=C/[N+](C)(C)CO[O-] | 0.4 ± 0.7 | -7.9 ± 0.7 | addition |
| CN(C)/C=C/C1COOC1 | 1.8 ± 0.7 | -60.4 ± 0.7 | [3+2] cycloaddition |

* * *

**O=C=CC(=O)O.Oc1ccccc1**

| product | barrier (kcal/mol) | reaction energy (kcal/mol) | kind |
|---|---|---|---|
| O=C(O)CC(=O)C1C=CC=CC1=O | 36.3 ± 0.5 | -4.0 ± 0.5 | addition |
| O=C(O)[C@@H]1C(=O)[C@H]2C=C[C@]1(O)C=C2 | 40.4 ± 0.6 | 2.2 ± 0.5 | [4+2] cycloaddition |
| O=C[C@@H](C(=O)O)[C@@H]1C=CC=CC1=O | 59.8 ± 0.6 | 1.1 ± 0.5 | addition |
| O=C=C=C(O)OC1C=CC=C(O)C1 | 66.4 ± 0.6 | 44.5 ± 0.5 | addition |

* * *

**CS/C=C/N(C)C.NO**

| product | barrier (kcal/mol) | reaction energy (kcal/mol) | kind |
|---|---|---|---|
| CSCC(ON)N(C)C | 38.4 ± 0.6 | -14.7 ± 0.6 | addition |
| CSC(N)C=[N+](C)C.[OH-] | 59.6 ± 2.2 | 10.0 ± 0.6 | substitution at nitrogen |

* * *

**CN(C)/C=C/[N+](=O)[O-].CS**

| product | barrier (kcal/mol) | reaction energy (kcal/mol) | kind |
|---|---|---|---|
| CSC(/C=[N+](/[O-])O)N(C)C | 16.5 ± 0.7 | 0.1 ± 0.7 | addition |
| CSON(O)/C=C/N(C)C | 33.4 ± 2.1 | 15.9 ± 0.7 | addition |
| CO[N+](=O)/C=C/N(C)C.[SH-] | 63.0 ± 2.2 | 53.5 ± 2.1 | substitution at carbon |
| CN(C)/C=C/N=O.C[SH]=O | 66.5 ± 0.7 | 11.8 ± 0.7 | substitution at oxygen |
| CO/[N+]([O-])=C\C(S)N(C)C | 74.5 ± 0.9 | 9.4 ± 0.7 |  |
| CO/[N+]([O-])=C/C(S)N(C)C | 78.9 ± 2.2 | 7.7 ± 0.7 |  |

* * *

**C/C=C(/C)PCC**

| product | barrier (kcal/mol) | reaction energy (kcal/mol) | kind |
|---|---|---|---|
| CCP1[C@@H](C)[C@@H]1C | 52.5 ± 2.1 | -1.3 ± 0.5 |  |
| C=C.CCC(C)=P | 52.8 ± 0.5 | 28.2 ± 0.5 | loss of ethylene |
| C=CC(C)=P.CC | 70.0 ± 2.1 | 21.4 ± 0.5 | loss of ethane |
| CCC(C)C(C)=P | 72.8 ± 2.1 | 1.6 ± 0.5 | [1,3] shift of a group |
| CC/P=C(/C)CC | 74.8 ± 0.5 | 0.5 ± 0.5 | [1,3] hydrogen shift |
| C=C=CC.CCP | 87.0 ± 2.1 | 39.8 ± 0.5 |  |
| C.C=P/C(C)=C\C | 90.0 ± 2.1 | 18.3 ± 0.5 | loss of methane |
| C.CC=C=PCC | 97.6 ± 2.1 | 27.5 ± 0.5 | loss of methane |

* * *

**CC([OH2+])F**

| product | barrier (kcal/mol) | reaction energy (kcal/mol) | kind |
|---|---|---|---|
| CC=[OH+].F | 31.4 ± 0.3 | -8.5 ± 0.3 | loss of hydrogen fluoride |
| [OH2+]CCF | 34.5 ± 0.3 | 5.7 ± 0.3 |  |
| CC(=[OH+])F.[H][H] | 66.5 ± 0.3 | 15.0 ± 0.3 | loss of hydrogen |
| C=C[OH2+].F | 79.5 ± 0.3 | 8.6 ± 0.3 | loss of hydrogen fluoride |

* * *

**B.N#Cc1ccc(C=C=O)cc1**

| product | barrier (kcal/mol) | reaction energy (kcal/mol) | kind |
|---|---|---|---|
| BC1C=C(C#N)C=C/C1=C/C=O | 9.7 ± 0.8 | -3.9 ± 0.8 | addition |

* * *

**CP(C)C.O=C=CF**

| product | barrier (kcal/mol) | reaction energy (kcal/mol) | kind |
|---|---|---|---|
| C[PH](C)(C)OC#CF | 34.8 ± 0.6 | 32.9 ± 0.6 | addition |
| CP(C)CC(=O)CF | 47.6 ± 0.6 | -42.5 ± 0.6 | addition |
| CP(C)CC(F)C=O | 49.2 ± 0.6 | -37.9 ± 0.6 | addition |

* * *

**C=CO.CC#CC=C=O**

| product | barrier (kcal/mol) | reaction energy (kcal/mol) | kind |
|---|---|---|---|
| CC#CCC(=O)CC=O | 18.5 ± 0.4 | -34.0 ± 0.4 | addition |
| CC1=C=CC(=O)CC1O | 20.1 ± 0.4 | -21.2 ± 0.4 | [4+2] cycloaddition |
| C/C=C(\C=C=O)CC=O | 30.1 ± 0.4 | -43.9 ± 0.4 | addition |

* * *

**COC=C(N)N.O=c1ccso1**

| product | barrier (kcal/mol) | reaction energy (kcal/mol) | kind |
|---|---|---|---|
| CO[C@@H](C(=N)N)[C@]1(O)C=CSO1 | 23.3 ± 0.8 | -8.3 ± 0.8 | addition |
| CO/C=C(/N)NC(=O)/C=C\SO | 28.5 ± 0.9 | -9.2 ± 0.8 |  |
| CO/C=C(/N)NC1(O)C=CSO1 | 43.7 ± 0.8 | 4.1 ± 0.8 | addition |
| CO/C=C(\N)NC1C=C(O)OS1 | 73.4 ± 0.8 | 8.5 ± 0.8 | addition |

* * *

**C=C1N/C(=N/C)BO1**

| product | barrier (kcal/mol) | reaction energy (kcal/mol) | kind |
|---|---|---|---|
| C=C1N=C(NC)BO1 | 47.4 ± 0.6 | -8.3 ± 0.6 | [1,3] hydrogen shift |

* * *

**CCC(S)=C(O)O**

| product | barrier (kcal/mol) | reaction energy (kcal/mol) | kind |
|---|---|---|---|
| CCC(S)C(=O)O | 36.5 ± 0.5 | -19.7 ± 0.5 |  |
| CCC(S)=C=O.O | 54.0 ± 0.5 | 16.7 ± 0.5 | loss of water |
| C/C=C(/S)C(=O)O.[H][H] | 58.2 ± 0.5 | 16.2 ± 0.5 | loss of hydrogen |